Isomers by computed energy, kcal/mol (gas phase, electronic energies; best shapes found; from a machine-learned potential, ±0.6 kcal/mol)

COCC(OC)C(N)=S  0.0
COCCOCC(N)=S  0.3
CO/C=C/C(N)(S)CO  8.1
COC[C@@H]1OC[C@@]1(N)S  19.3
COC[C@@H]1OC[C@@]1([NH3+])[S-]  35.9

NN1C(=O)NNCC1Br  0.0
N=CC(Br)N(N)C(=N)O  1.9
NN1C(O)=NNCC1Br  16.0
NNC(Br)CNN=C=O  29.2
NN1[C@@H](Br)CN2N[C@]21O  44.1
O[C@@]12NNC[C@@H](Br)N1N2  44.3
[NH3+]N1C(=O)NNC[C-]1Br  64.7

C/C=C1\COC[C@@H](N)[C@H]1C  0.0
C=C(CC)[C@H](C)[C@H](N)C=O  0.0
[CH2-][OH+]C/C(=C\C)C(C)C=N  95.6

CC(=O)/C=C\CNC=O  0.0
CC(=O)C1=CCNCO1  10.7
C=NCCC(=O)C(C)=O  16.0
C=CC(OC=N)C(C)=O  18.4

COC1CCC(N(C)C)=N1  0.0
C=C(/N=C(\C)OC)N(C)C  13.5
C=C([N-]C(C)OC)[N+](=C)C  60.1

N=C(CSC(F)CN)C(N)=O  0.0
N=C(O)[C@H]1CS[C@@H](F)[C@H](N)N1  1.7
N/C(O)=C1\CS[C@@H](F)[C@H](N)N1  11.4
N=CC(F)SC/C(N)=C(\N)O  24.8
N[C@@H]1N/C(=C(/[NH3+])[O-])CS[C@H]1F  35.2
N/C(O)=C1\CS[C@@H](F)[C@H]([NH3+])[N-]1  56.6

C=C(C)C(Cl)BF  0.0
C/C(=C\BCl)CF  11.1
B/C(Cl)=C(/C)CF  49.3
B[C@@]1(Cl)C[C@@]1(C)F  56.6

O/C=C1/CO[SiH2]N1  0.0
N=C1CO[SiH2]C1O  16.2
CO[SiH2]C(O)C#N  18.3
N[C@@]12CO[SiH2][C@@H]1O2  25.3
N/C(=C\O)C[O+]=[SiH-]  46.5
N[C]CO[SiH2]C=O  60.8

CC1=C(Cl)C(C)=C(O)C1  0.0
CC1=C(Cl)C(C)C(O)=C1  1.6
C=C1C(Cl)=C(C)CC1O  4.4
CC1=CC(O)C(C)=C1Cl  5.2
CC1=C(Cl)C(C)(O)C=C1  5.8
CC1=C(Cl)[C@@H](C)[C@@H]2O[C@H]12  18.7

C=C1OCN(OC)C1=C=N  0.0
CO/N=C/OC(C)=C=C=N  7.4
C=C(C#CN)O/C=N/OC  9.9